Isomers, calculated energies in eV (gas phase, electronic energies; best shapes found; ±0.018 eV)

| isomer | energy |
|---|---|
| C=C(CC(C)(C)C)C(C)=O | 0.00 |
| CC(=O)/C(C)=C\C(C)(C)C | 0.20 |
| C=C(O)/C(C)=C\C(C)(C)C | 0.70 |
| C/C(O)=C(\C)C1CC1(C)C | 0.71 |
| CO/C(C)=C(/C)C=C(C)C | 1.05 |